Computed reactions, easiest found (electronic energies, gas phase; products apart; machine-learned potential)

Reactant: CC=C=CC(O)=C=N
Product: C/C=C1/C=C(O)[C]N1
Barrier: 25.2 ± 0.6 kcal/mol
Reaction energy: -18.6 ± 0.6 kcal/mol

Reactant: CC=C=CC(O)=C=N
Product: C/C=C\C=C(/[O-])C#[NH+]
Barrier: 37.1 ± 0.6 kcal/mol
Reaction energy: +0.6 ± 0.6 kcal/mol

Reactant: CC=C=CC(O)=C=N
Product: CCC1=CC1(O)C#N
Barrier: 40.2 ± 0.6 kcal/mol
Reaction energy: -13.6 ± 0.6 kcal/mol

Reactant: CC=C=CC(O)=C=N
Product: CC=C=CC(=O)C=N
Barrier: 45.1 ± 0.6 kcal/mol
Reaction energy: -21.9 ± 0.6 kcal/mol

Reactant: C[C@H](N)[C@H](C)[C@](S)(Cl)NP
Product: C[C@H](N)[C@H](C)C(=S)NP.Cl
Barrier: 14.4 ± 0.7 kcal/mol
Reaction energy: -4.3 ± 0.7 kcal/mol

Reactant: C[C@H](N)[C@H](C)[C@](S)(Cl)NP
Product: C[C@H](N)[C@H](C)[C@]([S-])(Cl)[NH2+]P
Barrier: 34.9 ± 0.7 kcal/mol
Reaction energy: +14.5 ± 0.7 kcal/mol

Reactant: C[C@H](N)[C@H](C)[C@](S)(Cl)NP
Product: C/C(=C(\S)Cl)C(C)N.NP
Barrier: 85.7 ± 0.8 kcal/mol
Reaction energy: +21.4 ± 0.7 kcal/mol

Reactant: C[C@@]12C=C[C@@](C)(CO1)O2
Product: C=O.Cc1ccc(C)o1
Barrier: 23.4 ± 0.4 kcal/mol
Reaction energy: +4.6 ± 0.4 kcal/mol

Reactant: C[C@@]12C=C[C@@](C)(CO1)O2
Product: CC1=C=CC(C)(CO)O1
Barrier: 78.9 ± 0.4 kcal/mol
Reaction energy: +49.7 ± 0.4 kcal/mol

Reactant: C[C@@]12C=C[C@@](C)(CO1)O2
Product: C=CC1(C)COC(=C)O1
Barrier: 80.0 ± 0.5 kcal/mol
Reaction energy: +7.5 ± 0.4 kcal/mol

Reactant: CCC1(C)OC(=O)N1NC
Product: CC/C(C)=N/NC.O=C=O
Barrier: 30.0 ± 0.7 kcal/mol
Reaction energy: -12.2 ± 0.7 kcal/mol

Reactant: CCC1(C)OC(=O)N1NC
Product: CCC(C)=O.CNN=C=O
Barrier: 43.5 ± 0.7 kcal/mol
Reaction energy: +19.2 ± 0.7 kcal/mol

Reactant: C=C=C(C)SC1CO1
Product: C=C(CC=O)C(C)=S
Barrier: 34.8 ± 0.6 kcal/mol
Reaction energy: -42.0 ± 0.6 kcal/mol

Reactant: C=C=C(C)SC1CO1
Product: CC#CC.S=C1CO1
Barrier: 47.2 ± 0.6 kcal/mol
Reaction energy: +14.6 ± 0.6 kcal/mol

Reactant: C=C=C(C)SC1CO1
Product: C=C=C(C)SCC=O
Barrier: 50.5 ± 2.1 kcal/mol
Reaction energy: -23.7 ± 0.6 kcal/mol

Reactant: C=C=C(C)SC1CO1
Product: CC#CCOCC=S
Barrier: 54.3 ± 0.6 kcal/mol
Reaction energy: -2.5 ± 0.6 kcal/mol

Reactant: C=C=C(C)SC1CO1
Product: CC#CCCOC=S
Barrier: 58.7 ± 0.6 kcal/mol
Reaction energy: -21.2 ± 0.6 kcal/mol

Reactant: COC1=CN(O)CC1
Product: COC1(O)C=NCC1
Barrier: 36.5 ± 0.6 kcal/mol
Reaction energy: -40.8 ± 0.6 kcal/mol

Reactant: COC1=CN(O)CC1
Product: COC1=CCN=C1.O
Barrier: 37.6 ± 0.6 kcal/mol
Reaction energy: -30.3 ± 0.6 kcal/mol

Reactant: COC1=CN(O)CC1
Product: COC1=CN=CC1.O
Barrier: 42.7 ± 0.6 kcal/mol
Reaction energy: -27.5 ± 0.6 kcal/mol

Reactant: COC1=CN(O)CC1
Product: COC1=C[NH+](O)C[CH-]1
Barrier: 72.1 ± 0.6 kcal/mol
Reaction energy: +53.5 ± 0.6 kcal/mol

Reactant: COC1=CN(O)CC1
Product: C=C(/C=N\CO)OC
Barrier: 73.5 ± 0.6 kcal/mol
Reaction energy: -20.0 ± 0.6 kcal/mol

Reactant: COC1=CN(O)CC1
Product: CC/C(=C\N=O)OC
Barrier: 103.5 ± 0.6 kcal/mol
Reaction energy: +6.4 ± 0.6 kcal/mol